Computed reactions and their energies (gas phase, no zero-point energy; reactants and products apart; ±0.8 kcal/mol)

reactant: C=C=C(O)[SiH3].CC(=N)OC=N
product: C=C=C(O)[SiH2]OC(C)=N.C=N
reaction energy: -29.4 kcal/mol

reactant: C=C(N)PC=O.C=C1NN2CC12
product: C[C@@]1(CC(=N)PC=O)NN2C[C@@H]21
reaction energy: -27.8 kcal/mol

reactant: C=C(N)PC=O.C=C1NN2CC12
product: C=C1[C@@H]2CN2N1[C@@](C)(N)PC=O
reaction energy: -20.2 kcal/mol

reactant: C/C=C1/O[C@@H](O)[C@]1(Cl)CN[SiH3]
product: C/C=C(/O)C(Cl)(C=O)CN[SiH3]
reaction energy: -6.3 kcal/mol

reactant: C/C=C1/O[C@@H](O)[C@]1(Cl)CN[SiH3]
product: CCC(=O)C(Cl)(C=O)CN[SiH3]
reaction energy: -17.4 kcal/mol

reactant: C/C=C1/O[C@@H](O)[C@]1(Cl)CN[SiH3]
product: C=CC1=C(CN[SiH3])C(O)O1.Cl
reaction energy: +24.8 kcal/mol

reactant: C/C=C1/O[C@@H](O)[C@]1(Cl)CN[SiH3]
product: C/C=C1/O[C@@H](O)[C@@H]1CN[SiH2]Cl
reaction energy: -40.2 kcal/mol

reactant: C/C=C1/O[C@@H](O)[C@]1(Cl)CN[SiH3]
product: C/C=C(/OC=O)C(Cl)CN[SiH3]
reaction energy: -14.2 kcal/mol